Calculated reactions, lowest barriers found (gas phase, no zero-point energy; reactants and products apart; closed-shell steps only)

reaction, barrier, reaction energy (kJ/mol)
C1NC2CN1N2.FC1=CCOC1>>F[C@@H]1COC[C@H]1N1[C@@H]2CN1CN2  254 ± 4  -99 ± 4
C=C[C@@H](O)C[C@@H](C)NN>>C[C@@H]1C[C@H](O)[C@H](C)N1N  214 ± 3  -80 ± 3
C=C[C@@H](O)C[C@@H](C)NN>>C=CC(O)CC(C)=N.N  327 ± 3  -76 ± 3
C=C[C@@H](O)C[C@@H](C)NN>>C=CC=O.CC(C)NN  327 ± 3  +45 ± 3
C=C[C@@H](O)C[C@@H](C)NN>>C.C=CC(O)C/C=N\N  416 ± 9  +37 ± 3
C[C@@H]1[C@H]2CC[C@@H]1SC2>>C[C@H]1C=CC[C@H]1CS  274 ± 2  +66 ± 2
C[C@@H]1[C@H]2CC[C@@H]1SC2>>C[C@H]1C[C@@H]2C[C@H]1CS2  360 ± 2  +3 ± 2
CC(N)C1=CCO1>>C=CC(=O)C(C)N  117 ± 2  -111 ± 2
CC(N)C1=CCO1>>CC(N)C1=[O+][CH-]C1  282 ± 2  +189 ± 2
CC(N)C1=CCO1>>C=CC1=CCO1.N  306 ± 2  +60 ± 2
CC(N)C1=CCO1>>C#CC(C)N.C=O  307 ± 2  +95 ± 2
CC(N)C1=CCO1>>CC(N)=C=CCO  329 ± 2  -10 ± 2
C=COC(S)C#CBr>>O=CCC(Br)=C=CS  116 ± 2  -117 ± 2
C=COC(S)C#CBr>>CC=O.S=CC#CBr  141 ± 2  +2 ± 2
C=COC(S)C#CBr>>C=C=O.SC=C=CBr  200 ± 2  -22 ± 2
C=COC(S)C#CBr>>C=COC(Br)=C=CS  258 ± 2  -33 ± 2
C/C=C(\ONC)C(C)=O>>C=N.CCC(=O)C(C)=O  113 ± 3  -111 ± 3
C/C=C(\ONC)C(C)=O>>C=C(O)/C(=C/C)ONC  285 ± 3  +57 ± 3
C/C=C(\ONC)C(C)=O>>C=NOC(CC)C(C)=O  288 ± 3  -36 ± 3